Reactions found by calculation (gas phase, no zero-point energy; products apart)

C=N[C:2](N=C=O)([BH2:1])[CH3:3]>>C=N/[C:2](=N/C#[O+])[CH2:3][BH3-:1]
broken B1–C2, C3–H4; formed B1–C3, B1–H4
energy change +19.6 ± 0.6 kcal/mol; Ea = 24.4 ± 0.6 kcal/mol

C[SiH2]/C(=C/C(C)=[CH:1]\C)[N:2](C)[SH:3]>>C[SiH2]C(/C=C(/C)[CH:1](C)[SH:3])=[N:2]\C
broken N2–S3; formed C1–S3
energy change -12.7 ± 0.8 kcal/mol; Ea = 31.7 ± 0.8 kcal/mol

C[SiH2]/C(=C/C(C)=[CH:1]\C)[N:2](S)[CH3:3]>>C[SiH2]C(/C=C(/C)[CH:1](C)[CH3:3])=[N:2]\S
broken N2–C3; formed C1–C3
energy change -11.7 ± 0.8 kcal/mol; Ea = 61.6 ± 0.8 kcal/mol

CC[C@H]1C(=[CH2:1])[N:2]([CH2:3][OH:4])[C@@H]1C>>CC[C@H]1C([CH3:1])=[N:2][C@@H]1C.[CH2:3]=[O:4]
broken N2–C3, O4–H5; formed C1–H5
energy change +14.9 ± 0.7 kcal/mol; Ea = 34.6 ± 0.7 kcal/mol

C=C1[C@H](CC)[C@@H](C)[N:1]1[CH2:2][OH:3]>>C=C1[C@H](CC)[C@@H](C)[NH:1]1.[CH2:2]=[O:3]
broken N1–C2, O3–H4; formed N1–H4
energy change +20.3 ± 0.7 kcal/mol; Ea = 45.9 ± 0.7 kcal/mol

C=C1[C@H](CC)[C@@H:1](C)[N:2]1[CH2:3][OH:4]>>C=C([C@H](CC)[C@@H:1](C)[OH:4])[N:2]=[CH2:3]
broken C1–N2, C3–O4; formed C1–O4
energy change -2.3 ± 0.7 kcal/mol; Ea = 80.0 ± 0.7 kcal/mol

C=[C:1]1[C@H](CC)[C@@H](C)[N:2]1[CH2:3]O>>C=[CH:1][C@H](CC)[C@@H](C)/[N:2]=[CH:3]/O
broken C1–N2, C3–H4; formed C1–H4
energy change -14.3 ± 0.7 kcal/mol; Ea = 82.9 ± 2.1 kcal/mol

C[C@@H]1C(=[CH2:4])[C@:3]1(C)[S:2]C=[CH2:1]>>CC1C([CH2:4][CH2:1]C=[S:2])=[C:3]1C
broken S2–C3; formed C1–C4
energy change +7.8 ± 0.6 kcal/mol; Ea = 40.0 ± 0.6 kcal/mol

C=[CH:1][S:2][C@@:3]1(C)C(=[CH2:4])[C@H]1C>>C=[C:1]=[S:2].CC1C([CH3:4])=[C:3]1C
broken C1–H5, S2–C3; formed C4–H5
energy change +31.8 ± 0.6 kcal/mol; Ea = 57.4 ± 0.6 kcal/mol

C=C1[C@@H](C)[C@:3]1([S:2]C=[CH2:1])[CH3:4]>>C([CH3:1])=[S:2].C=C1C(C)[C:3]1=[CH2:4]
broken S2–C3, C4–H5; formed C1–H5
energy change +31.0 ± 0.7 kcal/mol; Ea = 57.6 ± 0.6 kcal/mol

C=C1[C@@H]([CH3:3])[C@@]1(C)S[CH:2]=[CH2:1]>>C=C1[C@@H]2[C@@]1(C)S[CH2:2][CH2:1][CH2:3]2
broken C3–H4; formed C1–C3, C2–H4
energy change -17.8 ± 0.6 kcal/mol; Ea = 100.9 ± 0.7 kcal/mol

C[C@@:3]1([NH2:4])C(=O)C[C@@H:2]1C=[CH2:1]>>C[C:3](C(=O)C/[CH:2]=C/[CH3:1])=[NH:4]
broken C2–C3, N4–H5; formed C1–H5
energy change -9.9 ± 0.6 kcal/mol; Ea = 45.2 ± 0.6 kcal/mol

C=C[C@H:1]1[CH2:2][C:3](=O)[C@@:4]1(C)N>>C=C/[CH:1]=[C:4](/C)N.O=[C:3]=[CH2:2]
broken C1–C2, C3–C4
energy change +16.1 ± 0.6 kcal/mol; Ea = 46.0 ± 0.6 kcal/mol

C=[CH:1][C@H:2]1CC(=[O:3])[C@@:4]1(C)N>>C=[C:1]=[CH:2]C/C([OH:3])=[C:4](\C)N
broken C1–H5, C2–C4; formed O3–H5
energy change +16.7 ± 0.6 kcal/mol; Ea = 51.5 ± 0.6 kcal/mol

C=[CH:1][C@@H:2]1[C@](C)(N)C(=[O:4])[CH2:3]1>>C=[C:1]=[CH:2]C(C)(N)C(=[CH2:3])[OH:4]
broken C1–H5, C2–C3; formed O4–H5
energy change +17.2 ± 0.6 kcal/mol; Ea = 62.7 ± 0.6 kcal/mol

C=C[C@H]1C[C:1](=[O:2])[C@@]1(C)[NH2:3]>>C=C[C@H]1C[C@:1]2([OH:2])[C@@]1(C)[NH:3]2
broken N3–H4; formed C1–N3, O2–H4
energy change +22.7 ± 0.6 kcal/mol; Ea = 64.9 ± 0.6 kcal/mol

C=C[C@@H]1[C@](C)(N)C(=[O:2])[CH2:1]1>>C=C[C@@H]1[C@](C)(N)C([OH:2])=[CH:1]1
broken C1–H3; formed O2–H3
energy change +12.3 ± 0.6 kcal/mol; Ea = 81.6 ± 0.6 kcal/mol

NC(F)[C:1](O)([NH2:2])[OH:3]>>NC(F)[C:1](O)=[O:3].[NH3:2]
broken C1–N2, O3–H4; formed N2–H4
energy change +4.2 ± 0.5 kcal/mol; Ea = 37.6 ± 0.5 kcal/mol

NC(F)[C:1](N)([OH:2])[OH:3]>>NC(F)[C:1](N)=[O:2].[OH2:3]
broken C1–O3, O2–H4; formed O3–H4
energy change +1.5 ± 0.5 kcal/mol; Ea = 40.1 ± 0.5 kcal/mol

N[CH:1](C(O)(O)[NH2:3])[F:2]>>N[CH:1]1C(O)(O)[NH:3]1.[FH:2]
broken C1–F2, N3–H4; formed C1–N3, F2–H4
energy change +37.2 ± 0.5 kcal/mol; Ea = 44.0 ± 0.5 kcal/mol

NC(F)[C:1](O)([NH2:2])[OH:3]>>NC(F)[C:1](O)=[NH:2].[OH2:3]
broken C1–O3, N2–H4; formed O3–H4
energy change +14.1 ± 0.5 kcal/mol; Ea = 55.2 ± 0.5 kcal/mol